Computed reactant, transition state and product (gas phase, no zero-point energy; ±0.5 kcal/mol)

CC(C)C1=CCO1 → C=CC(=O)C(C)C (ring opening)

17
reactant, positions in Å
C 0.86 -1.70 0.08
C -0.41 -0.85 0.06
C -1.10 -0.93 -1.30
C -0.09 0.56 0.40
C -0.37 1.50 1.31
C 0.54 2.42 0.54
O 0.77 1.31 -0.40
H 1.33 -1.68 1.07
H 0.63 -2.73 -0.17
H 1.58 -1.32 -0.65
H -1.09 -1.20 0.83
H -1.35 -1.97 -1.53
H -0.44 -0.56 -2.08
H -2.01 -0.34 -1.32
H -0.97 1.57 2.20
H 1.48 2.70 1.01
H 0.08 3.26 0.02

17
transition state, 28 kcal/mol above the reactant
C 0.78 -1.84 0.04
C -0.37 -0.83 0.04
C -1.09 -0.82 -1.31
C 0.13 0.54 0.36
C -0.20 1.46 1.32
C 0.41 2.60 0.71
O 1.02 1.11 -0.42
H 1.29 -1.86 1.00
H 0.41 -2.84 -0.18
H 1.51 -1.56 -0.72
H -1.09 -1.10 0.83
H -1.46 -1.82 -1.54
H -0.40 -0.52 -2.09
H -1.93 -0.13 -1.30
H -0.62 1.36 2.31
H 1.02 3.31 1.26
H 0.04 2.96 -0.24

17
product, -25 kcal/mol relative to the reactant
C 0.75 -1.79 0.06
C -0.37 -0.76 -0.04
C -1.20 -0.98 -1.31
C 0.25 0.63 -0.07
C -0.01 1.53 1.08
C 0.46 2.78 1.09
O 0.94 0.97 -1.01
H 1.33 -1.67 0.97
H 0.34 -2.80 0.05
H 1.43 -1.68 -0.79
H -1.01 -0.84 0.83
H -1.61 -1.98 -1.32
H -0.57 -0.84 -2.18
H -2.02 -0.27 -1.37
H -0.59 1.15 1.91
H 0.27 3.45 1.92
H 1.04 3.15 0.25

Bond lengths, start to saddle to product (Å; atoms in order): C6–O7 1.47, 1.96, 2.81


CO/C(C=N)=C(O)/N=C/O → COC1=CNC(O)N=C1O (ring closure (ring of 6))

18
reactant, positions in Å
C 2.23 0.01 -1.57
O 1.04 0.77 -1.61
C 0.09 0.38 -0.68
C -1.10 -0.21 -1.28
N -2.01 -0.86 -0.66
C 0.25 0.77 0.61
O 1.34 1.49 0.94
N -0.65 0.60 1.65
C -1.10 -0.57 1.89
O -2.00 -0.78 2.84
H 2.86 0.37 -2.38
H 2.02 -1.05 -1.72
H 2.75 0.15 -0.62
H -1.13 -0.02 -2.36
H -2.76 -1.10 -1.31
H 1.23 1.74 1.87
H -0.77 -1.48 1.40
H -2.25 0.08 3.19

18
transition state, 6 kcal/mol above the reactant
C 2.32 -0.01 -1.59
O 1.10 0.70 -1.61
C 0.21 0.28 -0.64
C -1.04 -0.21 -1.10
N -1.94 -0.73 -0.32
C 0.32 0.75 0.65
O 1.31 1.60 0.95
N -0.59 0.52 1.62
C -1.21 -0.64 1.58
O -2.25 -0.83 2.40
H 2.93 0.39 -2.39
H 2.15 -1.08 -1.75
H 2.84 0.13 -0.64
H -1.23 -0.06 -2.16
H -2.86 -0.82 -0.74
H 1.19 1.84 1.88
H -0.71 -1.56 1.34
H -2.52 0.04 2.70

18
product, -18 kcal/mol relative to the reactant
C 2.38 0.08 -1.54
O 1.12 0.73 -1.66
C 0.21 0.33 -0.71
C -0.99 -0.17 -1.05
N -1.93 -0.40 -0.08
C 0.35 0.71 0.69
O 1.31 1.61 0.96
N -0.44 0.31 1.62
C -1.38 -0.72 1.23
O -2.41 -0.83 2.16
H 3.01 0.50 -2.32
H 2.27 -0.99 -1.69
H 2.83 0.27 -0.56
H -1.28 -0.30 -2.08
H -2.72 -0.98 -0.33
H 1.24 1.78 1.91
H -0.88 -1.70 1.22
H -2.65 0.06 2.42

Bond lengths, start to saddle to product (Å; atoms in order): N5–C9 2.72, 2.04, 1.45